Computed reactions, easiest found (electronic energies, gas phase; reactants and products apart; closed-shell steps only; from a machine-learned potential)

# N=CC1COC1
- C=CC=N.C=O: barrier 267 ± 2 kJ/mol   energy change +24 ± 2 kJ/mol  (retro-[2+2] cycloaddition)
- C=C(C=N)CO: barrier 344 ± 2 kJ/mol   energy change -72 ± 2 kJ/mol
- C#N.C1COC1: barrier 431 ± 2 kJ/mol   energy change +40 ± 2 kJ/mol  (loss of hydrogen cyanide)


# C=C(C)OC(C)CNO
- C=CCNO.CC(C)=O: barrier 194 ± 3 kJ/mol   energy change +31 ± 3 kJ/mol  (loss of acetone)
- CC1CN(O)C(C)(C)O1: barrier 227 ± 3 kJ/mol   energy change -74 ± 3 kJ/mol
- C=C(C)OC(C)C=N.O: barrier 255 ± 3 kJ/mol   energy change -108 ± 3 kJ/mol  (loss of water)
- C/C=C/NO.C=C(C)O: barrier 289 ± 3 kJ/mol   energy change +62 ± 3 kJ/mol
- C/C=C\NO.C=C(C)O: barrier 291 ± 3 kJ/mol   energy change +65 ± 3 kJ/mol
- C#CC.CC(O)CNO: barrier 354 ± 3 kJ/mol   energy change +132 ± 3 kJ/mol


# CC1=C(F)NO1.CO/C=C(/C)Cl
- C=C(Cl)[C@H](OC)[C@]1(F)NO[C@H]1C: barrier 123 ± 4 kJ/mol   energy change -148 ± 4 kJ/mol  (addition)


# C=C(C(C)=N)C(C)CN
- C/C(N)=C1/CNCC1C: barrier 241 ± 3 kJ/mol   energy change -25 ± 3 kJ/mol
- C=C(C)C(=C)C(C)=N.N: barrier 287 ± 3 kJ/mol   energy change +62 ± 3 kJ/mol  (loss of ammonia)
- C[C@H](CN)[C@]1(C)CC1=N: barrier 326 ± 9 kJ/mol   energy change +90 ± 3 kJ/mol
- C.C=C1C(=N)NCC1C: barrier 334 ± 3 kJ/mol   energy change -10 ± 3 kJ/mol  (loss of methane)
- C=C(CC)C(C)=N.C=N: barrier 420 ± 3 kJ/mol   energy change +92 ± 3 kJ/mol
- C=CC(C)CN.CC#N: barrier 421 ± 3 kJ/mol   energy change +34 ± 3 kJ/mol
- C.C=C(C#N)C(C)CN: barrier 421 ± 3 kJ/mol   energy change +18 ± 3 kJ/mol  (loss of methane)